[1,3] hydrogen shift, calculated barrier (gas phase, electronic energies; closed-shell steps only; from a machine-learned potential, ±0.6 kcal/mol)

barrier in kcal/mol
- NC(=O)C(N)=S → N=C(O)C(N)=S: 50.8
- C=C(CN)NC → C=C([CH-]N)[NH2+]C: 76.9
- NC(=O)[C@H]1CO[C@H](C(=O)OO)C1 → NC(=O)C1CO/C(=C(/O)OO)C1: 81.9
- CCC(Br)C(C)=O → CC/C(Br)=C(/C)O: 68.4
- CN/C(SS)=C(\N)OC → CN/C(SS)=C(\[NH-])[OH+]C: 57.7
- N[C@H]1CO[C@@H](P(=O)(O)O)C1 → NC1COC(=P(O)(O)O)C1: 74.1